Isomers by computed energy, kcal/mol (gas phase, electronic energies; best shapes found; ±0.6 kcal/mol)

isomer,energy
CC(O)(F)N(S)C=N,0.0
CC(O)(F)NNC=S,7.0
CC(O)(F)N(N)C=S,7.1
C[C@](O)(F)N1N[C@H]1S,30.5

isomer,energy
C/C=C1\C[C@H](C)C[C@@H]1N,0.0
C/C=C\CC(C)CC=N,13.8
C/C=C\CC(C)/C=C\N,15.0